Loss of ethylene, calculated (gas phase, electronic energies; products apart; closed-shell steps only)

(reaction energy, barrier; kcal/mol)
CCOC#CC(C)(C)OC>>C=C.COC(C)(C)C=C=O  -12.5 ± 0.4  33.2 ± 0.4
CCN=C=NCC(C)P>>C=C.CC(P)CNC#N  16.5 ± 0.6  50.7 ± 0.6
C/C=C(\C)C(C)(C)CC>>C=C.CCC(C)=C(C)C  25.5 ± 0.4  58.6 ± 0.4
C=C(CC)C(N)(O)CC>>C=C.CC/C(C)=C(\N)O  23.3 ± 0.6  60.0 ± 0.6
C=C(C(=O)F)C(=S)OCC>>C=C.C=C(C(=O)F)C(O)=S  19.8 ± 0.7  65.2 ± 0.7
CCOC#CC(C)(C)OC>>C=C.COC(C)(C)C#CO  19.4 ± 0.4  65.8 ± 0.4
CCOC(N)(O)CC#N>>C=C.N#CCC(N)(O)O  18.0 ± 0.6  70.5 ± 0.6
CCN(C)C(C)(F)OC>>C=C.CNC(C)(F)OC  20.2 ± 0.6  71.2 ± 0.7
CCOC(C)NC#CN(C)C>>C=C.CC(O)NC#CN(C)C  17.8 ± 0.8  74.5 ± 0.8
CCN=C=NCC(C)P>>C=C.CC(P)CN=C=N  20.1 ± 0.6  75.5 ± 0.7
CC[Si@@]1(C)CO[C@@H](C)C1>>C=C.C[C@H]1C[Si@H](C)CO1  33.9 ± 0.6  90.5 ± 0.7
CCC#N>>C#N.C=C  33.4 ± 0.3  98.9 ± 2.0